Loss of hydrogen bromide: 6 computed examples (gas phase, electronic energies; products apart; closed-shell steps only)

barrier, reaction energy in kcal/mol
C[C@H](N)CO[C@H](O)Br → Br.CC(N)COC=O: 15.3 ± 0.6, -1.5 ± 0.6
C=NC(C)(O)Br → Br.C=NC(C)=O: 30.1 ± 0.4, 5.8 ± 0.5
CC(N)S/C=C(/O)Br → Br.CC(N)SC=C=O: 46.9 ± 0.6, 9.0 ± 0.6
C[C@H]1C[SiH2]CC(=O)[C@H]1OBr → Br.C[C@H]1C[Si@@H]2CC(=O)[C@H]1O2: 49.3 ± 2.1, -46.3 ± 0.7
NOC(=O)/C=C(/S)Br → Br.NOC(=O)C=C=S: 49.8 ± 0.6, 14.0 ± 0.6
CCC1=CCC1Br → Br.CCC1=CC=C1: 64.0 ± 0.5, 57.8 ± 0.5